Calculated reactions (electronic energies, gas phase; closed-shell steps only; from a machine-learned potential)

reaction, barrier (eV)
C[C@@H](O)C#C[C@@H](O)[C@@H]1C[C@H]1S -> C[C@H](C=S)[C@H](O)C#C[C@@H](C)O | 2.56 ± 0.03
C[C@@H](O)C#C[C@@H](O)[C@@H]1C[C@H]1S -> C[C@@H](O)C#C[C@@H](O)CCC=S | 2.61 ± 0.03
C[C@@H](O)C#C[C@@H](O)[C@@H]1C[C@H]1S -> C[C@@H](O)C1=C[C@@H](O)[C@@H]2C[C@H]2S1 | 2.91 ± 0.03
C[C@@]1(Cl)O[C@H](F)CC1=S -> C=C1OC(F)CC1=S.Cl | 1.85 ± 0.03
C[C@@]1(Cl)O[C@H](F)CC1=S -> CC1(Cl)OC=CC1=S.F | 2.28 ± 0.03
C[C@@]1(Cl)O[C@H](F)CC1=S -> C[C@@]1(Cl)O[C@H](F)C=C1S | 2.75 ± 0.03
C[C@@]1(Cl)O[C@H](F)CC1=S -> F[C@@H]1CC(=S)[C@H](CCl)O1 | 3.22 ± 0.03
C[C@@]1(Cl)O[C@H](F)CC1=S -> C[C@@]1(Cl)[OH+][C@H](F)C=C1[S-] | 3.24 ± 0.03
C[C@@]1(Cl)O[C@H](F)CC1=S -> C=C(Cl)C(=S)CC(O)F | 3.27 ± 0.03
F/C=C(\C#CS)OCS -> C=S.O=C(C#CS)CF | 1.47 ± 0.03
F/C=C(\C#CS)OCS -> F/C=C1/OCSC1[C]S | 1.89 ± 0.03
F/C=C(\C#CS)OCS -> F/C=C(\C=C=S)OCS | 2.01 ± 0.03
F/C=C(\C#CS)OCS -> C=S.O/C(C#CS)=C/F | 2.01 ± 0.03
F/C=C(\C#CS)OCS -> FCC1=C=C(S)SCO1 | 2.45 ± 0.03
CC(=S)C1(Cl)O/C1=C(\N)F -> CC1=C(Cl)C(=O)C(N)(F)S1 | 0.73 ± 0.09
CC(=S)C1(Cl)O/C1=C(\N)F -> CC(=S)/C(Cl)=C(/[O-])C(=[NH2+])F | 1.06 ± 0.09
CC(=S)C1(Cl)O/C1=C(\N)F -> CC1=[S+]C(C(=N)F)=C1[O-].Cl | 1.64 ± 0.03
CC(=S)C1(Cl)O/C1=C(\N)F -> CC(=S)C(=O)/C(Cl)=C(\N)F | 1.77 ± 0.03